Easiest reactions found, calculated (electronic energies, gas phase; reactants and products apart; closed-shell steps only; from a machine-learned potential)

product, barrier, reaction energy (kcal/mol)

N#CC1=CCC(=O)O1
N#CC(=O)C1CC1=O	52.0 ± 0.6	40.6 ± 0.6  ([1,3] shift of a group)
N#CC(=O)CC=C=O	58.2 ± 0.6	22.1 ± 0.6
N#CC(=O)/C=C\C=O	63.3 ± 0.6	24.7 ± 0.6
N#Cc1ccc(O)o1	75.0 ± 0.6	6.3 ± 0.6  ([1,3] hydrogen shift)

CCN1OCNC(=O)C1C
CCN1OCN=C(O)C1C	44.3 ± 0.7	7.9 ± 0.7  ([1,3] hydrogen shift)
C/C=N\C(C)C(=O)NCO	61.3 ± 0.8	-29.9 ± 0.7
CC/N=C(\C)C(=O)NCO	62.6 ± 0.7	-32.2 ± 0.7
CCN1OCNC(O)=C1C	73.9 ± 0.7	27.9 ± 0.7  ([1,3] hydrogen shift)
C/C=N/OCN/C(O)=C\C	76.0 ± 0.7	23.2 ± 0.7
C=NC(=O)C(C)N(O)CC	76.7 ± 0.7	23.1 ± 0.7

C[C@@H]1NCCO[C@H]1Cl
CC1C=NCCO1.Cl	56.8 ± 0.6	13.5 ± 0.6  (loss of hydrogen chloride)

CSCCC(O)(O)C=N
CSCC[C@@]1(O)O[C@@H]1N	37.9 ± 0.6	9.8 ± 0.6
CSCCC(=O)C=N.O	47.7 ± 0.6	10.0 ± 0.6  (loss of water)
CSCC[C@@]1(O)O[C@H]1N	75.8 ± 0.6	13.6 ± 0.6
C#N.CSCC[C]O.O	83.6 ± 0.6	77.0 ± 0.6
C=N.CSCCC(=O)O	83.8 ± 0.6	4.2 ± 0.6
CCSC.N=CC(=O)O	86.0 ± 0.7	2.7 ± 0.6

CC(/C=C\O)=C/CCl
C/C(=C/C=O)CCCl	27.5 ± 0.6	-5.8 ± 0.6  ([1,5] hydrogen shift)
C=CC(=C)/C=C\O.Cl	50.9 ± 0.6	18.0 ± 0.6  (loss of hydrogen chloride)
CC1=C[C@@H](O)[C@@H]1CCl	57.7 ± 0.6	10.8 ± 0.6  (ring closure (ring of 4))
CC(/C=C\Cl)=C/CO	58.0 ± 0.6	8.0 ± 0.6  ([1,5] hydrogen shift)
C/C(=C/CCl)CC=O	66.6 ± 0.6	-2.9 ± 0.6  ([1,3] hydrogen shift)

CC[C@@H]1C[C@H](C=N)[C@@]1(C)CCl
CCC(C/C=C/N)/C(C)=C\Cl	54.7 ± 0.8	-0.8 ± 0.8
CCC(C/C=C/N)/C(C)=C/Cl	59.7 ± 0.8	-0.1 ± 0.8
CC[C@H](C)[C@@](C)(C=C=N)CCl	71.0 ± 2.1	5.1 ± 0.8
C=C(CCl)C(CC)CCC=N	92.6 ± 0.8	0.3 ± 0.8

CCN(C)BO.C[Si]1(O)CC1
CCN(C)B(O)O[Si]1(C)CC1.[H][H]	41.4 ± 0.8	-21.9 ± 0.8
CCCC[Si](C)(O)N(C)BO	67.0 ± 2.1	-64.5 ± 0.8
C.CN(BO)CC[Si]1(O)CC1	76.4 ± 0.8	-4.0 ± 0.8

CN[C@@]1(C(=O)Cl)CC[C@@H]1C=N
CN[C@@]12CC[C@@H]1C=N[C@@]2(O)Cl	46.4 ± 0.8	-3.3 ± 0.8
C#N.CNC1(C(=O)Cl)CCC1	103.2 ± 0.8	10.5 ± 0.8  (loss of hydrogen cyanide)